Isomers by computed energy, kcal/mol (gas phase, electronic energies; best shapes found)

| isomer | energy |
|---|---|
| Clc1ccc(C2=NNCC2)cc1 | 0.0 |
| Clc1ccc([C-]2CCN=[NH+]2)cc1 | 23.5 ± 0.8 |
| ClC1=CC/C(=C2/CCN=N2)C=C1 | 31.9 ± 0.8 |
| C=[NH+][N-]C(=C)c1ccc(Cl)cc1 | 39.3 ± 0.8 |

---

| isomer | energy |
|---|---|
| C#C/C(Br)=C\C(=C)S | 0.0 |
| SC1=CC(Br)=C=CC1 | 4.3 ± 0.6 |
| SC1C=C(Br)C#CC1 | 21.3 ± 0.6 |

---

| isomer | energy |
|---|---|
| OB(O)C1=NOCCC1 | 0.0 |
| CC1C/C(=N\O)B(O)O1 | 3.8 ± 0.6 |
| C=CC/C(=N\O)B(O)O | 10.2 ± 0.6 |
| C=CCC([NH+]=O)=[B-](O)O | 17.9 ± 0.6 |
| C[C@H]1C[C@]1(N=O)B(O)O | 28.3 ± 0.7 |

---

| isomer | energy |
|---|---|
| COC1=C(BO)NC=CC1 | 0.0 |
| CO[C@]12C[C@H]1CN=C2BO | 15.3 ± 0.7 |
| CO[C@]12C[C@H]1C=N[C@H]2BO | 17.6 ± 0.7 |
| COC1=CC=C[NH2+]/C1=[BH-]\O | 29.1 ± 0.7 |
| COC1=CC=C[NH2+]/C1=[BH-]/O | 29.6 ± 0.7 |

---

| isomer | energy |
|---|---|
| CCC1=CC(C)COC1 | 0.0 |
| CC1COCC2(CC2)C1 | 6.6 ± 0.4 |
| C=C(C)/C=C(/CC)CO | 12.2 ± 0.4 |

---

| isomer | energy |
|---|---|
| CC1C/C(=N/O)C(=O)O1 | 0.0 |
| O=C1OCCC/C1=N/O | 3.3 ± 0.6 |
| C=CC/C(=N/O)C(=O)O | 11.9 ± 0.6 |
| C[C@H]1C[C@]1(N=O)C(=O)O | 29.1 ± 0.6 |